Computed barriers and reaction energies (gas phase, no zero-point energy; relative to the pair in contact; products in contact)

CC(=O)[O-:2].O=[N+]([O-])[CH2:1]S(=O)(=O)Cl>>CC(=O)[OH:2].O=S(=O)(Cl)[CH:1]=[N+]([O-])[O-]
broken C1-H3; formed H3-O2
activation energy 0.7 ± 0.8 kcal/mol   ΔE = -6.6 ± 0.8 kcal/mol

CC(=O)[O-:2].CS[CH2:1]S(=O)(=O)Cl>>CC(=O)[OH:2].CS[CH:1]=S(=O)([O-])Cl
broken C1-H3; formed H3-O2
activation energy 4.7 ± 0.8 kcal/mol   ΔE = +1.8 ± 0.8 kcal/mol

CC(=O)[O-:3].CSC[S:1](=O)(=O)[Cl:2]>>CSC[S:1](=O)(=O)[O:3]C(C)=O.[Cl-:2]
broken S1-Cl2; formed S1-O3
activation energy 8.0 ± 0.8 kcal/mol   ΔE = -4.2 ± 0.8 kcal/mol

CC(=O)[O-:3].CS[CH2:1][S:2](=O)(=O)Cl>>CS[CH2:1][O:3]C(C)=O.O=[S:2]([O-])Cl
broken C1-S2; formed C1-O3
activation energy 20.7 ± 0.8 kcal/mol   ΔE = -23.1 ± 0.8 kcal/mol

CC(=O)[O-:2].O=S(=O)(Cl)[CH2:1]Cl>>CC(=O)[OH:2].O=S([O-])(Cl)=[CH:1]Cl
broken C1-H3; formed H3-O2
activation energy 1.5 ± 0.7 kcal/mol   ΔE = -4.6 ± 0.7 kcal/mol

CC(=O)[O-:3].O=[S:1](=O)(CCl)[Cl:2]>>CC(=O)[O:3][S:1](=O)(=O)CCl.[Cl-:2]
broken S1-Cl2; formed S1-O3
activation energy 2.7 ± 0.7 kcal/mol   ΔE = -12.7 ± 0.7 kcal/mol

CC(=O)[O-:3].O=[S:2](=O)(Cl)[CH2:1]Cl>>CC(=O)[O:3][CH2:1]Cl.O=[S:2]([O-])Cl
broken C1-S2; formed C1-O3
activation energy 17.2 ± 0.7 kcal/mol   ΔE = -31.6 ± 0.7 kcal/mol

CC(=O)[O-:3].O=[S:1](=O)(Cc1cccs1)[Cl:2]>>CC(=O)[O:3][S:1](=O)(=O)Cc1cccs1.[Cl-:2]
broken S1-Cl2; formed S1-O3
activation energy 6.0 ± 1.0 kcal/mol   ΔE = -32.8 ± 1.0 kcal/mol

CC(=O)[O-:3].O=S(=O)(Cl)[CH2:1][c:2]1cccs1>>CC(=O)[O:3][c:2]1cccs1.O=S([O-])(Cl)=[CH2:1]
broken C1-C2; formed C2-O3
activation energy 40.2 ± 1.0 kcal/mol   ΔE = +2.4 ± 1.0 kcal/mol

CC(=O)[O-:3].NCC[S:1](=O)(=O)[Cl:2]>>CC(=O)[O:3][S:1](=O)(=O)CCN.[Cl-:2]
broken S1-Cl2; formed S1-O3
activation energy 7.8 ± 0.8 kcal/mol   ΔE = -36.3 ± 0.8 kcal/mol

C[C:2]([O-])=[O:3].O=S(=O)(Cl)CC[NH2:1]>>C[C:2]([O-])([NH:1]CCS(=O)(=O)Cl)[OH:3]
broken N1-H4; formed N1-C2, H4-O3
activation energy 15.4 ± 0.8 kcal/mol   ΔE = -0.1 ± 0.8 kcal/mol

CC(=O)[O-:3].NC[CH2:1][S:2](=O)(=O)Cl>>CC(=O)[O:3][S:2](=O)(=O)Cl.NC[CH2-:1]
broken C1-S2; formed S2-O3
activation energy 37.4 ± 2.1 kcal/mol   ΔE = +30.5 ± 2.1 kcal/mol

C[C:3]#[O+].O=S(=O)(Cl)CO[C:1](F)(F)[F:2]>>C[C:3](=O)[F:2].O=S(=O)(Cl)C[O+]=[C:1](F)F
broken C1-F2; formed F2-C3
activation energy 31.6 ± 0.9 kcal/mol   ΔE = +17.9 ± 0.9 kcal/mol

O=S(Cl)(COC(F)(F)F)=[O:1].[O+]#[C:3][CH3:2]>>O=S(Cl)(COC(F)(F)F)=[O+:1][CH2:2][CH:3]=O
broken C2-H4; formed O1-C2, C3-H4
activation energy 63.1 ± 0.9 kcal/mol   ΔE = +26.1 ± 0.9 kcal/mol